Isomers by computed energy, eV (electronic energies, gas phase; best shapes found; from a machine-learned potential, ±0.04 eV)

isomer,energy
CC#CC(CC(F)F)OC(C)=O,0.00
CC(=O)OC(C)=C=CCC(F)F,0.08
CC#CC(O)CC(F)(F)C(C)=O,0.55
C=C(O)OC(C#CC)CC(F)F,1.19
CC1=C=C(CC(F)F)OC1(C)O,1.69

isomer,energy
CC(=O)CC(OC(C)=O)C(C)C,0.00
CC(=O)C[C@@H]1O[C@@](C)(O)C[C@@H]1C,0.27
CC(=O)OC(/C=C(\C)O)C(C)C,0.43
C=C(O)OC(CC(C)=O)C(C)C,1.07